Calculated reactions (gas phase, electronic energies; products apart; closed-shell steps only; ±0.5 kcal/mol)

reactant: O=[C:1]([NH:2]O)[O:3]C#[C:4]Cl
product: Cl[CH:4]=C=[O:3].O=[C:1]=[N:2]O
bonds: broken C1-O3, N2-H5; formed C4-H5
barrier: 37.7 kcal/mol
reaction energy: -6.0 kcal/mol

reactant: O=[C:1]([NH:2]O)[O:3]C#CCl
product: ClC#C[OH:3].O=[C:1]=[N:2]O
bonds: broken C1-O3, N2-H4; formed O3-H4
barrier: 48.1 kcal/mol
reaction energy: 25.7 kcal/mol

reactant: O[NH:2]C(OC#CCl)=[O:1]
product: O/[N:2]=C(\OC#CCl)[OH:1]
bonds: broken N2-H3; formed O1-H3
barrier: 53.1 kcal/mol
reaction energy: 14.9 kcal/mol


reactant: C=C(C(C)=C=CC)C(=[CH2:1])[OH:2]
product: C=C(C(C)=C=CC)C([CH3:1])=[O:2]
bonds: broken O2-H3; formed C1-H3
barrier: 55.8 kcal/mol
reaction energy: -10.7 kcal/mol

reactant: C=C(C(=C)[C:2](C)=[C:3]=CC)[OH:1]
product: C=C1C(=C)[CH:2](C)/[C:3](=C/C)[O:1]1
bonds: broken O1-H4; formed O1-C3, C2-H4
barrier: 67.5 kcal/mol
reaction energy: -23.7 kcal/mol

reactant: C=C(O)C(C(C)=C=[CH:2]C)=[CH2:1]
product: C=C(O)/C(=C(/C)C#[C:2]C)[CH3:1]
bonds: broken C2-H3; formed C1-H3
barrier: 72.1 kcal/mol
reaction energy: -4.4 kcal/mol